Calculated reactions, lowest barriers found (electronic energies, gas phase; ±0.7 kcal/mol)

reaction, reaction energy, barrier (kcal/mol)
NN/C(CC=O)=C(/[SiH3])CO -> OC/C([SiH3])=C1/CC(O)NN1 | -10 | 32
NN/C(CC=O)=C(/[SiH3])CO -> NNC1=C(CO)[SiH2]OCC1 | -38 | 42
NN/C(CC=O)=C(/[SiH3])CO -> N/N=C(\CC=O)C([SiH3])CO | -8 | 59
NN/C(CC=O)=C(/[SiH3])CO -> O=CCC1(C([SiH3])CO)NN1 | 10 | 71
NN/C(CC=O)=C(/[SiH3])CO -> NN[C@H](CC=O)[C@]1([SiH3])CO1 | 18 | 81